Easiest reactions found, calculated (gas phase, electronic energies; reactants and products apart; closed-shell steps only)

**COCc1ncoc(=S)n1**
→ COC/C(N=C=S)=N/C=O: barrier 11 ± 1 kcal/mol, energy change -3 ± 1 kcal/mol
→ C#N.COCC#N.O=C=S: barrier 53 ± 1 kcal/mol, energy change -2 ± 1 kcal/mol
→ CO/C=C1/N=COC(S)=N1: barrier 78 ± 1 kcal/mol, energy change 3 ± 1 kcal/mol

* * *

**CBC(N)C#CCNC**
→ C[BH2-]/[NH+]=C\C#CCNC: barrier 45 ± 1 kcal/mol, energy change 0 ± 1 kcal/mol
→ C=C=CC(N)BC.C=N: barrier 50 ± 1 kcal/mol, energy change 17 ± 1 kcal/mol
→ CBC(N)/C=C1\CN1C: barrier 95 ± 1 kcal/mol, energy change 5 ± 1 kcal/mol

* * *

**O=C(CC(=O)C1CO1)c1cccs1**
→ O=CCC(=O)CC(=O)c1cccs1: barrier 64 ± 2 kcal/mol, energy change -22 ± 1 kcal/mol
→ C1CO1.O=C=CC(=O)c1cccs1: barrier 91 ± 1 kcal/mol, energy change 24 ± 1 kcal/mol
→ C=C=CC(=S)C(=O)CC(=O)C1CO1: barrier 118 ± 1 kcal/mol, energy change 50 ± 1 kcal/mol

* * *

**N#CC(=O)CC(=O)Br**
→ Br.N#CC(=O)C=C=O: barrier 45 ± 1 kcal/mol, energy change 18 ± 1 kcal/mol
→ C=C(Br)OC(=O)C#N: barrier 59 ± 1 kcal/mol, energy change 15 ± 1 kcal/mol
→ N#C/C(O)=C\C(=O)Br: barrier 63 ± 1 kcal/mol, energy change 3 ± 1 kcal/mol
→ C=C(C#N)OC(=O)Br: barrier 65 ± 1 kcal/mol, energy change 7 ± 1 kcal/mol
→ N#CC(=O)/C=C(\O)Br: barrier 66 ± 1 kcal/mol, energy change 3 ± 1 kcal/mol
→ N#CC(=O)C(=O)CBr: barrier 80 ± 1 kcal/mol, energy change 11 ± 1 kcal/mol

* * *

**SCSC1=CC1**
→ C=C[C]SCS: barrier 23 ± 1 kcal/mol, energy change 8 ± 1 kcal/mol
→ C=S.S=C1CC1: barrier 32 ± 1 kcal/mol, energy change 10 ± 1 kcal/mol
→ C=S.CC=C=S: barrier 40 ± 1 kcal/mol, energy change -5 ± 1 kcal/mol
→ C=S.SC1=CC1: barrier 50 ± 1 kcal/mol, energy change 26 ± 1 kcal/mol

* * *

**CC[C@](C)(S)O[C@H](C)ON**
→ CC(O)ON.CCC(C)=S: barrier 44 ± 1 kcal/mol, energy change 9 ± 1 kcal/mol

* * *

**CC(C)(C)C(=O)CC(=O)CCl**
→ C=C(O)C(C)(C)C.O=C=CCl: barrier 56 ± 1 kcal/mol, energy change 46 ± 1 kcal/mol
→ CC(C)(C)/C(O)=C/C(=O)CCl: barrier 58 ± 1 kcal/mol, energy change -4 ± 1 kcal/mol
→ CC(C)(C)C(=O)C/C(O)=C\Cl: barrier 67 ± 1 kcal/mol, energy change 8 ± 1 kcal/mol

* * *

**CC/C(N)=C(\O)C[SiH](Cl)SC**
→ C=C(O)C(=N)CC.CS[SiH2]Cl: barrier 56 ± 1 kcal/mol, energy change 22 ± 1 kcal/mol
→ C.C=C(N)C(=O)C[SiH](Cl)SC: barrier 66 ± 1 kcal/mol, energy change 3 ± 1 kcal/mol
→ CCC(=N)[C@H](O)C[Si@H](Cl)SC: barrier 67 ± 1 kcal/mol, energy change -4 ± 1 kcal/mol
→ CCC(N)=C=O.CS[SiH](C)Cl: barrier 89 ± 1 kcal/mol, energy change 22 ± 1 kcal/mol

* * *

**Cc1ccc(C(=O)CC(=O)CN)cc1**
→ CC1=C[C@H]2NCC(=O)CC(=O)[C@@H]2C=C1: barrier 69 ± 1 kcal/mol, energy change 27 ± 1 kcal/mol

* * *

**C[C@]1(CN)C[C@H]1CF**
→ C=C1CC1(C)CN.F: barrier 69 ± 1 kcal/mol, energy change 21 ± 1 kcal/mol
→ CC(C)(/C=C/F)CN: barrier 80 ± 2 kcal/mol, energy change -6 ± 1 kcal/mol
→ C=C(CN)C(C)CF: barrier 80 ± 1 kcal/mol, energy change -5 ± 1 kcal/mol

* * *

**C[C@H]1C[C@H]1[CH+]CN**
→ CC1C/C1=C/C[NH3+]: barrier 21 ± 1 kcal/mol, energy change -9 ± 1 kcal/mol
→ CCC/C=C1\C[NH2+]1: barrier 31 ± 1 kcal/mol, energy change -1 ± 1 kcal/mol
→ CC[CH+]/C=C/CN: barrier 36 ± 1 kcal/mol, energy change -3 ± 1 kcal/mol

* * *

**C=CCCSS.NC1(C=O)CO1**
→ NC1(COC/C=C/CSS)CO1: barrier 44 ± 1 kcal/mol, energy change -8 ± 1 kcal/mol
→ C[C@H](CCSS)N[C@]1(C=O)CO1: barrier 80 ± 1 kcal/mol, energy change -18 ± 1 kcal/mol